Calculated relative energies of isomers, kJ/mol (electronic energies, gas phase; best shapes found; from a machine-learned potential)

O=CCCC1=CC1Br < BrC1=CC12CCCO2 < O=CCCC1=C(Br)C1 < Br[C]/C=C1\CCCO1
0, 20 ± 2, 29 ± 2, 53 ± 2

CC1CC(=O)SCO1 < C[C@H]1CC(=O)[C@@H](S)O1 < CC(C=C=O)OCS
0, 26 ± 2, 109 ± 2

C1C[C@H]2O[SiH2]C[C@@H]2N1 < CC1=NCCC1O[SiH3] < CC1=[NH+]CCC1[SiH2][O-] < C=C1NCCC1O[SiH3] < C=CC(O[SiH3])C(C)=N < C=NC(=C)C(C)O[SiH3] < CC1=[NH+][CH-]CC1O[SiH3] < C=C1[NH2+]C[CH-]C1O[SiH3]
0, 14 ± 2, 34 ± 2, 45 ± 2, 83 ± 2, 108 ± 2, 176 ± 2, 346 ± 2

NC1=CC2(C=N1)CN2 < N=C1C=C(CN)[C]N1 < N#C/C(=C\[C]N)CN < NCC1=C=NC(N)=C1
0, 70 ± 9, 81 ± 9, 171 ± 9